Isomers by computed energy, kJ/mol (electronic energies, gas phase; best shapes found; ±3 kJ/mol)

isomer,energy
CC1C=C(N)CN1,0
CC=C=C(N)CN,99
C/C=C\C1(N)CN1,104

---

isomer,energy
C/C=C/C(=O)c1cccs1,0
C=C(C)C(=O)c1cccs1,3
C=CCC(=O)c1cccs1,16
O=C(c1cccs1)C1CC1,25
O=C(C=C=CC=S)C1CC1,224
C=C=CC(=S)C(=O)C1CC1,236